Easiest reactions found, calculated (gas phase, no zero-point energy; products apart; closed-shell steps only)

reaction, barrier, reaction energy (eV)
[SiH3]c1c[nH]c2ccccc12>>[SiH3]C1=C2C=CC=CC2N=C1  2.56 ± 0.03  1.77 ± 0.03
[SiH3]c1c[nH]c2ccccc12>>[SiH2]=C1CNc2ccccc21  3.41 ± 0.03  1.60 ± 0.03
[SiH3]c1c[nH]c2ccccc12>>C1=CC23[SiH2]C2=CNC3=CC1  4.58 ± 0.03  2.89 ± 0.03
O=C(O)Cc1c[nH]c2ccccc12>>O=C(O)CC1=C2C=CC=CC2N=C1  2.51 ± 0.04  1.73 ± 0.04
O=C(O)Cc1c[nH]c2ccccc12>>Cc1c[nH]c2ccccc12.O=C=O  3.23 ± 0.04  -0.25 ± 0.04
COCc1c[nH]c2ccccc12>>COCC1=c2ccccc2=NC1  2.38 ± 0.04  1.23 ± 0.04
COCc1c[nH]c2ccccc12>>C=C1CNc2ccccc21.C=O  2.44 ± 0.04  1.11 ± 0.04
COCc1c[nH]c2ccccc12>>COCC1=C2C=CC=CC2N=C1  2.55 ± 0.04  1.77 ± 0.04
Nc1c[nH]c2ccccc12>>NC1=C2C=CC=CC2N=C1  2.38 ± 0.03  1.53 ± 0.03
Nc1c[nH]c2ccccc12>>N=C1CNc2ccccc21  3.37 ± 0.03  0.31 ± 0.03
CC(=O)Nc1c[nH]c2ccccc12>>C/C([O-])=N/C1=C2CC=CC=C2[NH+]=C1  3.82 ± 0.04  2.39 ± 0.10
Clc1c[nH]c2ccccc12>>ClC1=C2C=CC=CC2N=C1  2.48 ± 0.03  1.68 ± 0.03
N#CCc1c[nH]c2ccccc12>>N#CCC1=c2ccccc2=NC1  2.39 ± 0.04  1.23 ± 0.04
Cc1c[nH]c2ccccc12>>CC1=c2ccccc2=NC1  2.32 ± 0.03  1.15 ± 0.03
Cc1c[nH]c2ccccc12>>CC1=C2C=CC=CC2N=C1  2.50 ± 0.03  1.70 ± 0.03
FC(F)(F)c1c[nH]c2ccccc12>>FC(F)(F)C1=c2ccccc2=NC1  2.43 ± 0.04  1.30 ± 0.04
FC(F)(F)c1c[nH]c2ccccc12>>FC(F)(F)C1=C2C=CC=CC2N=C1  2.60 ± 0.04  1.83 ± 0.04
FC(F)c1c[nH]c2ccccc12>>FC(F)C1=c2ccccc2=NC1  2.42 ± 0.04  1.26 ± 0.04
FC(F)c1c[nH]c2ccccc12>>FC(F)C1=C2C=CC=CC2N=C1  2.58 ± 0.04  1.81 ± 0.04